Loss of formaldehyde, calculated barrier (electronic energies, gas phase; closed-shell steps only)

(barrier; kcal/mol)
C/C(S)=C/COCO>>C/C(S)=C/CO.C=O  48.1 ± 0.6
OCOO>>C=O.OO  51.8 ± 0.2
CCS[C@H](CO)[Si@H](C)N>>C=O.CCSC[SiH](C)N  93.9 ± 0.7
C/C=C/C(Cl)CCO>>C/C=C/C(C)Cl.C=O  95.6 ± 0.6